Calculated reactions, lowest barriers found (electronic energies, gas phase; products in contact; ±0.7 kcal/mol)

**[O+]#CCc1ccc(F)cc1**
→ [C-]#[O+].[CH2+]c1ccc(F)cc1: Ea = 15 kcal/mol, ΔE = 8 kcal/mol